Calculated reaction energies (gas phase, no zero-point energy; reactants and products apart; closed-shell steps only)

CN[C@@H]1SN=CN[C@H]1OC

| product | reaction energy (eV) | kind |
|---|---|---|
| CNC1C=NC=NS1.CO | 0.84 ± 0.03 | loss of methanol |
| C/N=C/C(N/C=N\S)OC | 0.82 ± 0.03 |  |
| C/N=C/C(NCN=S)OC | 1.83 ± 0.09 |  |

---

CCC(C=O)C1CC1

| product | reaction energy (eV) | kind |
|---|---|---|
| C=C.O/C=C/C1CC1 | 1.51 ± 0.01 | loss of ethylene |
| C=CCC(C=O)CC | -0.23 ± 0.01 |  |
| C/C=C/C(C=O)CC | -0.32 ± 0.01 |  |
| C=C(C)C(C=O)CC | -0.36 ± 0.01 |  |
| CC/C(=C/O)C1CC1 | 0.27 ± 0.01 | [1,3] hydrogen shift |
| C/C=C\C1CC1.C=O | 1.30 ± 0.01 | loss of formaldehyde |
| CCCC1CC1.[C-]#[O+] | 0.02 ± 0.01 | loss of carbon monoxide |

---

C=C(C)C#CS.FC1(Cl)C=C1

| product | reaction energy (eV) | kind |
|---|---|---|
| C=C(C)C(=C=S)[C@@H]1C[C@@]1(F)Cl | -2.51 ± 0.03 | addition |
| C=C(C)C#CS[C@@H]1C[C@@]1(F)Cl | -1.72 ± 0.03 | addition |

---

FC1=CN2CC2=N1.OC1=COCP1

| product | reaction energy (eV) | kind |
|---|---|---|
| O=C1PCO[C@@H]1[C@@]12CN1C=C(F)N2 | -2.01 ± 0.04 | addition |

---

CCCCOCOCO

| product | reaction energy (eV) | kind |
|---|---|---|
| C=O.CCCCOCO | 0.75 ± 0.02 | loss of formaldehyde |
| C=O.CCCC.O=CO | 0.14 ± 0.02 |  |

---

CC1(NCS)CCCC1=O

| product | reaction energy (eV) | kind |
|---|---|---|
| CC1([NH2+]C[S-])CCCC1=O | 0.89 ± 0.03 | [1,3] hydrogen shift |
| C[C@@]12CCC[C@]1(O)SCN2 | -0.40 ± 0.03 |  |
| C=NC1(C)CCCC1=O.S | 0.72 ± 0.03 | loss of hydrogen sulfide |
| CC1=C(O)CCC1.N=CS | 0.93 ± 0.03 |  |
| C[C@@]1(NCS)CC[C@H]1C=O | 0.99 ± 0.03 |  |
| CC1(NCS)CCC=C1O | 0.43 ± 0.03 | [1,3] hydrogen shift |